Computed reactions, easiest found (electronic energies, gas phase; products apart; closed-shell steps only; ±0.6 kcal/mol)

**C=C1CC(O)(OS)O1**

| product | barrier (kcal/mol) | reaction energy (kcal/mol) | kind |
|---|---|---|---|
| C=C(O)C/C(O)=[O+]\[S-] | 29.8 | 6.1 |  |
| C=C(O)CC(=O)OS | 34.1 | -22.1 |  |
| CC(=O)CC(=O)OS | 35.9 | -31.2 |  |
| C=C1CC(=O)O1.OS | 41.5 | 3.9 |  |
| C=C(O)OS.C=C=O | 41.5 | 20.9 | retro-[2+2] cycloaddition |

**CC(S)C/C(=C\[SiH2]N)N(C)O**

| product | barrier (kcal/mol) | reaction energy (kcal/mol) | kind |
|---|---|---|---|
| C=N/C(=C/[SiH2]N)CC(C)S.O | 57.3 | -21.6 | loss of water |
| C/C=C/C(=C\[SiH2]N)N(C)O.S | 73.3 | 18.4 | loss of hydrogen sulfide |

**CN=C=C(O)COC**

| product | barrier (kcal/mol) | reaction energy (kcal/mol) | kind |
|---|---|---|---|
| C=C(O)/C=N/C.C=O | 47.0 | -13.0 | loss of formaldehyde |
| C/N=C/C(=O)COC | 50.9 | -22.7 | [1,3] hydrogen shift |
| C=C(O)/C(=N/C)OC | 55.8 | -27.5 | [1,3] shift of a group |
| C/N=C\C(=O)COC | 58.4 | -15.9 | [1,3] hydrogen shift |
| CN=C=C=O.COC | 114.1 | 31.6 |  |